Computed reactions, easiest found (gas phase, electronic energies; products apart; closed-shell steps only)

CCC(C)(F)ONC

| product | reaction energy (kcal/mol) | barrier (kcal/mol) |
|---|---|---|
| C/C=C(\C)ONC.F | 21.8 ± 0.6 | 48.1 ± 0.6 |
| C=C(CC)ONC.F | 21.6 ± 0.6 | 50.4 ± 0.6 |
| C=N.CCC(C)(O)F | -18.5 ± 0.6 | 56.5 ± 0.6 |
| C/C=C(/C)F.CNO | 25.1 ± 0.6 | 72.9 ± 0.6 |
| C/C=C(\C)F.CNO | 26.4 ± 0.6 | 78.7 ± 0.6 |

CCC1(C)CC=CNN1C

| product | reaction energy (kcal/mol) | barrier (kcal/mol) |
|---|---|---|
| CCC1(C)CC=C[N-][NH+]1C | 20.8 ± 0.7 | 52.1 ± 0.7 |
| C=NC(C)(CC)C/C=C\N | -12.1 ± 0.7 | 55.9 ± 2.1 |
| C=C(CC)N(C)N/C=C\C | 14.9 ± 0.7 | 87.5 ± 0.8 |